[1,5] shift of a group: 10 computed examples (gas phase, electronic energies; closed-shell steps only)

(barrier, reaction energy; kJ/mol)
O=C(C[N+](=O)[SiH3])[SiH2][O-] | O=NCC(=O)[SiH2]O[SiH3] | 20 ± 2 | -253 ± 2
C=NC=C=C(S)CS | SCC#C/C=N\CS | 154 ± 2 | 4 ± 2
CN=C=C(F)C=N | CN/C=C(/F)C#N | 213 ± 9 | -102 ± 2
C=CO/C=C(/C)C(=O)F | C=CO/C(F)=C(/C)C=O | 217 ± 3 | 54 ± 3
CC(O)C([SiH3])=C=C=C=O | C/C=C(\[SiH3])C#CC(=O)O | 233 ± 3 | -87 ± 3
C/C=C/C(F)=C=C(O)F | CC(O)/C=C(/F)C#CF | 259 ± 3 | 91 ± 3
CC/C(C=N)=C(\C=O)CC | C=C(C=O)/C(=C\NC)CC | 313 ± 3 | 38 ± 3
Cc1ncc(CO)o1 | C=C1C=NC(C)(O)O1 | 360 ± 2 | 22 ± 2
C=C(C#CCC(=N)OC)CC | C=C=C=C(CC)CC(=N)OC | 366 ± 4 | 43 ± 3
C=C1N=CC1CF | FCCC1=NC=C1 | 382 ± 9 | 126 ± 2